Calculated relative energies of isomers, kcal/mol (gas phase, electronic energies; best shapes found; machine-learned potential)

isomer,energy
C=C(Cl)C(=C)CO,0
C=C1CCC1(O)Cl,1 ± 1
OCC1=C(Cl)CC1,7 ± 1
Cl[C@H]1CC[C@@]12CO2,14 ± 1

---

isomer,energy
CN[C@@]12CC[C@@](C)(C[C@H]1C)N2,0
C=C1CC[C@](N)(NC)[C@H](C)C1,6 ± 1
C=C(CCC)CC/C(N)=N/C,13 ± 1
CN[C@@]1(N)C[C@H]2C[C@H]2C[C@H]1C,19 ± 1
CN[C@]12CC[C@@H](CN1)C[C@H]2C,129 ± 1

---

isomer,energy
CC(Br)/C(C=O)=C/C=S,0
C[C@H](Br)C(=C=O)[C@H]1CS1,1 ± 1
CC(Br)C(=C=O)CC=S,4 ± 1

---

isomer,energy
C=C1SN=C(C)C(C)N1O,0
C=C1NOC(C)C(C)=NS1,11 ± 1
CC(=N)C(C)CC(=S)N=O,11 ± 2
C=C1NOC(C)C(=C)NS1,18 ± 1
C=C(N=O)S/N=C(\C)CC,22 ± 1
C=C(N=O)SN/C(C)=C/C,25 ± 1
C/C=C(\C)NSC1=NOC1,26 ± 1